Lowest calculated barriers found (gas phase, no zero-point energy; reactants and products apart; closed-shell steps only; from a machine-learned potential)

# FC1C=NCO1
→ C=NC(F)C=O: energy change 55 ± 2 kJ/mol, barrier 210 ± 2 kJ/mol
→ C#[N+][CH2-].O=CF: energy change 264 ± 2 kJ/mol, barrier 223 ± 2 kJ/mol  (retro-[3+2] cycloaddition)
→ C=N[C@@H]1O[C@@H]1F: energy change 117 ± 2 kJ/mol, barrier 229 ± 2 kJ/mol  ([1,3] shift of a group)
→ F.c1cocn1: energy change -11 ± 2 kJ/mol, barrier 241 ± 2 kJ/mol  (loss of hydrogen fluoride)
→ C=NCC(=O)F: energy change -13 ± 2 kJ/mol, barrier 255 ± 2 kJ/mol
→ Fc1cnco1.[H][H]: energy change 106 ± 2 kJ/mol, barrier 270 ± 2 kJ/mol  (loss of hydrogen)
→ FC1[CH-][NH+]=CO1: energy change 144 ± 2 kJ/mol, barrier 286 ± 2 kJ/mol  ([1,2] hydrogen shift)
→ C1=COCN=1.F: energy change 348 ± 2 kJ/mol, barrier 295 ± 2 kJ/mol  (loss of hydrogen fluoride)
→ FC1=C[N-]C[OH+]1: energy change 316 ± 2 kJ/mol, barrier 352 ± 2 kJ/mol  ([1,2] hydrogen shift)
# CCC1=NC(N)C=C1
→ CCC1=CCC(N)=N1: energy change -41 ± 2 kJ/mol, barrier 113 ± 2 kJ/mol  ([1,5] hydrogen shift)
→ CCc1ccc(N)[nH]1: energy change -54 ± 2 kJ/mol, barrier 154 ± 2 kJ/mol  ([1,5] hydrogen shift)
→ CCC1=CC(N)C=N1: energy change 29 ± 2 kJ/mol, barrier 189 ± 2 kJ/mol  ([1,5] shift of a group)
→ CCC(=N)/C=C\C=N: energy change 60 ± 2 kJ/mol, barrier 256 ± 2 kJ/mol
# NCCCN.OC1=C(F)CN1
→ NCCCN.O=C1NCC1F: energy change -140 ± 3 kJ/mol, barrier 7 ± 3 kJ/mol
# C#CC(S)(CC(C)C)C(C)=N
→ CC(=N)C1=C(S)CC(C)(C)C1: energy change -178 ± 3 kJ/mol, barrier 280 ± 3 kJ/mol
→ CC(=N)C12CC(C)CC[C-]1[SH+]2: energy change 94 ± 3 kJ/mol, barrier 312 ± 3 kJ/mol
→ C#CC(=S)C(C)=N.CC(C)C: energy change 68 ± 3 kJ/mol, barrier 323 ± 3 kJ/mol
→ C.C#CC(S)(C#N)CC(C)C: energy change 45 ± 3 kJ/mol, barrier 425 ± 3 kJ/mol  (loss of methane)
# CC[C@@H]1O[C@](C)(CN)C[C@@H]1C
→ C=C(CN)C[C@H](C)[C@@H](O)CC: energy change 69 ± 3 kJ/mol, barrier 296 ± 3 kJ/mol
# CC1=C(S)SC1.NC(O)C=O
→ C[C@@]1([C@H](O)[C@@H](N)O)CSC1=S: energy change -136 ± 3 kJ/mol, barrier 68 ± 3 kJ/mol  (addition)
→ C[C@@H]1CS[C@@]1(S)O/C=C(\N)O: energy change -39 ± 3 kJ/mol, barrier 146 ± 3 kJ/mol  (addition)
→ C=C1CS[C@@]1(S)[C@H](O)[C@@H](N)O: energy change -51 ± 3 kJ/mol, barrier 151 ± 3 kJ/mol  (addition)
# N/C(O)=C/CCBr
→ N.O=C=CCCBr: energy change 69 ± 2 kJ/mol, barrier 167 ± 2 kJ/mol  (loss of ammonia)
→ NC(=O)CCCBr: energy change -97 ± 2 kJ/mol, barrier 198 ± 2 kJ/mol  ([1,3] hydrogen shift)
→ C=CC(N)=O.CBr: energy change 14 ± 2 kJ/mol, barrier 237 ± 2 kJ/mol  (loss of bromomethane)
→ N=C(O)CCCBr: energy change -48 ± 2 kJ/mol, barrier 256 ± 2 kJ/mol  ([1,3] hydrogen shift)
→ NC(=O)/C=C\CBr.[H][H]: energy change 62 ± 2 kJ/mol, barrier 264 ± 2 kJ/mol  (loss of hydrogen)
→ N=C=CCCBr.O: energy change 105 ± 2 kJ/mol, barrier 279 ± 2 kJ/mol  (loss of water)
# C[C@H]1N[C@@](C)(O)N1
→ CC(=O)NC(C)N: energy change -112 ± 2 kJ/mol, barrier 162 ± 2 kJ/mol
→ CC1=NC(C)N1.O: energy change 51 ± 2 kJ/mol, barrier 199 ± 2 kJ/mol  (loss of water)
→ CC(=N)O.CC=N: energy change 5 ± 2 kJ/mol, barrier 214 ± 2 kJ/mol  (retro-[2+2] cycloaddition)
# CO[C@@](C)(O)[C@@H](C)P
→ CC(=O)C(C)P.CO: energy change 38 ± 2 kJ/mol, barrier 184 ± 2 kJ/mol  (loss of methanol)
→ CO/C(C)=C(\C)P.O: energy change 72 ± 2 kJ/mol, barrier 274 ± 2 kJ/mol  (loss of water)
→ C/C=C(\C)OC.OP: energy change 65 ± 2 kJ/mol, barrier 276 ± 2 kJ/mol
→ C=C(O)C(C)P.CO: energy change 91 ± 2 kJ/mol, barrier 281 ± 2 kJ/mol  (loss of methanol)
→ CCP.COC(C)=O: energy change -13 ± 2 kJ/mol, barrier 327 ± 2 kJ/mol
→ C.COC(=O)C(C)P: energy change -26 ± 2 kJ/mol, barrier 333 ± 2 kJ/mol  (loss of methane)
# O=CC1OC1=O.O=c1ncc(=S)oo1
→ O=C1NC(O/C=C2/OC2=O)C(=S)OO1: energy change -14 ± 4 kJ/mol, barrier 157 ± 4 kJ/mol  (addition)
# C=C(N)C(=N)N1CC1
→ C=C(N)C1=NCCN1: energy change -127 ± 2 kJ/mol, barrier 189 ± 2 kJ/mol  ([1,3] shift of a group)
→ C=C/N=C(\N)C(=C)N: energy change -84 ± 2 kJ/mol, barrier 223 ± 9 kJ/mol
→ C=C(N)[C-](N)[N+]1=CC1: energy change 194 ± 2 kJ/mol, barrier 225 ± 2 kJ/mol  ([1,4] hydrogen shift)
→ C=C(N)C(=N)/N=C/C: energy change -76 ± 2 kJ/mol, barrier 232 ± 9 kJ/mol
→ CC1(N)N=C1N1CC1: energy change 103 ± 2 kJ/mol, barrier 233 ± 2 kJ/mol
→ NC1=C(N2CC2)NC1: energy change 116 ± 2 kJ/mol, barrier 249 ± 2 kJ/mol  (ring closure (ring of 4))
→ CC(=N)C(=N)N1CC1: energy change -5 ± 2 kJ/mol, barrier 279 ± 2 kJ/mol  ([1,3] hydrogen shift)
→ C1CN1.C=C(N)C#N: energy change 57 ± 2 kJ/mol, barrier 380 ± 3 kJ/mol
# C=NCSCSB(N)OCF
→ C=NC.NB(OCF)SC=S: energy change 69 ± 3 kJ/mol, barrier 162 ± 3 kJ/mol
→ C=NCSC(CF)SB(N)O: energy change -30 ± 3 kJ/mol, barrier 460 ± 9 kJ/mol